Computed reactions, easiest found (electronic energies, gas phase; relative to separate molecules; from a machine-learned potential, ±3 kJ/mol)

reactant: C/N=C/OC=S.N=C/C=N\O
product: CN[C@H](OC=S)[C@@H](C=N)N=O
barrier: 127 kJ/mol
reaction energy: 5 kJ/mol